Isomers, calculated energies in kcal/mol (gas phase, electronic energies; best shapes found; machine-learned potential, ±0.6 kcal/mol)

isomer,energy
CC(N)[N+](=O)[O-],0
CC(N)ON=O,1
C/C(N)=[N+](/[O-])O,11

---

isomer,energy
C/C(=C/CCl)Oc1ccccc1,0
C=C(CCCl)Oc1ccccc1,0
C/C(=C/Oc1ccccc1)CCl,1
ClCC/C=C/Oc1ccccc1,4
ClC[C@@H]1C[C@@H]1Oc1ccccc1,11

---

isomer,energy
C=CC(=O)C(S)CC,0
CCC1S/C1=C\CO,18
CC[C@@H]1S[C@]12CCO2,19
CCC(S)=C=CCO,27
CCC(S)C1=CCO1,27

---

isomer,energy
C=CCC(=C)CCF,0
C=CC/C=C(/C)CF,0
C=CC[C@@H]1C[C@H]1CF,6